Calculated start, saddle point and product (gas phase, electronic energies; ±0.03 eV)

CN[C@]12OC=CN=C1[C@H]2C → C/C=C1\[N-]C=CO\C1=[NH+]/C (ring opening)

20
reactant, positions in Å
C -1.1 -0.5 2.3
N -0.6 -1.2 1.1
C -0.2 -0.3 0.1
O -1.2 0.1 -0.8
C -1.1 -0.7 -1.9
C 0.0 -1.2 -2.4
N 1.2 -0.7 -1.9
C 1.1 -0.4 -0.6
C 1.0 0.7 0.3
C 1.1 2.1 -0.2
H -1.4 -1.3 3.1
H -2.0 0.1 2.1
H -0.4 0.1 2.8
H 0.1 -1.9 1.3
H -2.1 -0.9 -2.4
H 0.1 -1.8 -3.3
H 1.5 0.5 1.3
H 2.1 2.4 -0.4
H 0.7 2.8 0.6
H 0.5 2.2 -1.1

20
transition state, 0.22 eV above the reactant
C -1.4 -0.5 2.2
N -0.6 -1.2 1.3
C -0.3 -0.5 0.1
O -1.4 -0.1 -0.6
C -1.3 -0.8 -1.9
C -0.1 -1.0 -2.5
N 1.1 -0.5 -1.9
C 0.9 -0.4 -0.6
C 1.3 0.7 0.3
C 1.6 2.0 -0.2
H -1.7 -1.3 3.0
H -2.4 -0.2 1.7
H -1.0 0.3 2.7
H 0.3 -1.6 1.6
H -2.3 -1.1 -2.3
H -0.1 -1.5 -3.4
H 1.4 0.4 1.3
H 2.7 2.1 -0.4
H 1.4 2.8 0.5
H 1.1 2.2 -1.1

20
product, -1.07 eV relative to the reactant
C -2.1 -0.5 2.2
N -0.8 -0.1 1.5
C -0.6 -0.3 0.2
O -1.6 -0.9 -0.4
C -1.5 -1.1 -1.7
C -0.4 -0.7 -2.4
N 0.6 -0.1 -1.8
C 0.6 0.2 -0.5
C 1.6 0.8 0.2
C 2.8 1.3 -0.5
H -2.3 -1.5 2.1
H -2.9 0.1 1.9
H -1.9 -0.3 3.3
H -0.1 0.4 2.0
H -2.4 -1.6 -2.1
H -0.3 -0.9 -3.4
H 1.5 0.9 1.3
H 3.5 0.4 -0.7
H 3.3 2.0 0.1
H 2.5 1.7 -1.4

Bond lengths, start to saddle to product (Å; atoms in order): C3-C9 1.60, 1.95, 2.44


COCC1SCCC1(C)C → C=CC(C)(C)C(S)COC

26
reactant, positions in Å
C -3.6 1.2 0.4
O -2.7 0.2 0.1
C -1.4 0.7 0.2
C -0.4 -0.5 -0.1
S -0.5 -1.1 -1.8
C 1.0 -2.0 -1.6
C 1.9 -1.0 -0.8
C 1.1 -0.1 0.1
C 1.5 -0.4 1.6
C 1.4 1.4 -0.2
H -3.6 1.9 -0.4
H -4.6 0.7 0.4
H -3.4 1.7 1.3
H -1.1 1.1 1.1
H -1.2 1.5 -0.6
H -0.7 -1.3 0.5
H 1.4 -2.3 -2.5
H 0.8 -2.9 -1.0
H 2.5 -0.4 -1.6
H 2.7 -1.6 -0.3
H 1.4 -1.4 1.8
H 2.5 -0.1 1.8
H 0.8 0.2 2.2
H 1.1 1.6 -1.3
H 0.9 2.0 0.4
H 2.5 1.5 -0.2

26
transition state, 3.19 eV above the reactant
C -3.6 1.2 0.6
O -2.7 0.2 0.2
C -1.4 0.8 0.2
C -0.4 -0.3 -0.4
S -0.8 -0.4 -2.2
C 1.6 -2.5 -0.9
C 1.9 -1.0 -0.9
C 1.1 -0.1 -0.1
C 1.3 -0.4 1.4
C 1.5 1.3 -0.4
H -3.6 2.0 -0.2
H -4.6 0.7 0.6
H -3.4 1.7 1.5
H -1.0 1.0 1.2
H -1.3 1.7 -0.4
H -0.8 -1.2 -0.1
H 2.3 -3.2 -1.2
H 0.5 -2.8 -0.8
H 1.9 -0.7 -2.0
H 3.0 -0.9 -0.6
H 1.0 -1.5 1.6
H 2.3 -0.3 1.6
H 0.7 0.2 2.1
H 1.3 1.6 -1.4
H 1.0 2.1 0.3
H 2.6 1.4 -0.2

26
product, 0.87 eV relative to the reactant
C -3.6 1.4 0.3
O -2.7 0.4 -0.2
C -1.3 0.8 0.0
C -0.4 -0.2 -0.6
S -0.5 0.0 -2.4
C 2.3 -2.4 -0.3
C 1.9 -1.2 -0.8
C 1.0 -0.2 0.0
C 0.9 -0.6 1.5
C 1.7 1.2 -0.1
H -3.4 2.4 -0.2
H -4.6 1.0 0.1
H -3.5 1.6 1.4
H -1.1 1.0 1.1
H -1.1 1.8 -0.4
H -0.9 -1.2 -0.4
H 2.9 -3.0 -1.0
H 2.1 -2.8 0.6
H -0.0 -1.2 -2.7
H 2.2 -0.8 -1.7
H 0.4 -1.6 1.6
H 2.0 -0.7 1.9
H 0.4 0.1 2.1
H 1.7 1.5 -1.1
H 1.1 1.9 0.5
H 2.7 1.2 0.3

Changing bonds at start, saddle and product (Å; atoms numbered as listed): S5-C6 1.81, 3.41, 4.21; C7-H19 1.09, 1.10, 2.75; S5-H19 3.07, 2.69, 1.34